Calculated reaction energies (gas phase, no zero-point energy; products apart; machine-learned potential, ±0.6 kcal/mol)

From C=C(C)/C(SC)=C(\C)F

| product | reaction energy (kcal/mol) |
|---|---|
| CSC1=C(C)CC1(C)F | 0.0 |
| C=C(F)C(SC)=C(C)C | +0.9 |
| C=C=C(SC)C(=C)C.F | +24.5 |